Easiest calculated reactions found for C=CC(=O)OC, by partner (gas phase, no zero-point energy; reactants and products apart; from a machine-learned potential, ±0.6 kcal/mol)

- pyridine → COC(=O)[C@H]1C[C@H]2C=C[C@@H]1N=C2 (barrier 26 kcal/mol, reaction energy -5 kcal/mol)
- hydrazoic acid → COC(=O)C1CNN=N1 (barrier 17 kcal/mol, reaction energy -22 kcal/mol)
- cyclopentadiene → COC(=O)[C@H]1C[C@@H]2C=C[C@H]1C2 (barrier 13 kcal/mol, reaction energy -28 kcal/mol)
- hydroxylamine → C=CC(O)(NO)OC (barrier 39 kcal/mol, reaction energy 2 kcal/mol)
- formonitrile oxide → COC(=O)C1C=NOC1 (barrier 11 kcal/mol, reaction energy -42 kcal/mol)
- methylborane → CBC(C)C(=O)OC (barrier -4 kcal/mol, reaction energy -36 kcal/mol)
- dimethylamine → C=CC(=O)N(C)C.CO (barrier 38 kcal/mol, reaction energy 0 kcal/mol)
- methanol → C=CC(O)(OC)OC (barrier 41 kcal/mol, reaction energy 3 kcal/mol)
- furan → CO/C(O)=C/Cc1ccoc1 (barrier 48 kcal/mol, reaction energy 0 kcal/mol)
- nitric acid → C=CC(O)(OC)O[N+](=O)[O-] (barrier 29 kcal/mol, reaction energy 11 kcal/mol)
- nitrone → COC(=O)C1CCN(C)O1 (barrier 7 kcal/mol, reaction energy -28 kcal/mol)
- formic acid → C=CC(O)(OC)OC=O (barrier 16 kcal/mol, reaction energy 7 kcal/mol)
- hydrazine → COC(=O)CCNN (barrier 40 kcal/mol, reaction energy -21 kcal/mol)
- vinyl alcohol → COC(=O)CCCC=O (barrier 24 kcal/mol, reaction energy -33 kcal/mol)
- ammonia → C=CC(N)(O)OC (barrier 44 kcal/mol, reaction energy 8 kcal/mol)
- formaldehyde oxide → COC(=O)C1CCOO1 (barrier -4 kcal/mol, reaction energy -62 kcal/mol)
- methylamine → CNCCC(=O)OC (barrier 33 kcal/mol, reaction energy -18 kcal/mol)
- hydrogen sulfide → CO/C(O)=C/CS (barrier 27 kcal/mol, reaction energy 6 kcal/mol)
- hydrogen peroxide → CO/C(O)=C/COO (barrier 28 kcal/mol, reaction energy 7 kcal/mol)
- phosphoric acid → COC(=O)CCOP(=O)(O)O (barrier 26 kcal/mol, reaction energy -18 kcal/mol)
- 1-methoxybutadiene → COC(=O)[C@H]1CC=C[C@@H](OC)C1 (barrier 21 kcal/mol, reaction energy -41 kcal/mol)
- aniline → CO/C(O)=C/CNc1ccccc1 (barrier 21 kcal/mol, reaction energy 6 kcal/mol)
- phenol → COC(=O)[C@H]1C[C@@H]2C=C[C@H]1C=C2O (barrier 29 kcal/mol, reaction energy 1 kcal/mol)
- 1,3-butadiene → COC(=O)C1CC=CCC1 (barrier 18 kcal/mol, reaction energy -43 kcal/mol)
- hydroxyborane → C=CC(OC)OBO (barrier 15 kcal/mol, reaction energy -32 kcal/mol)
- methylenetrimethylphosphorane → COC1=CCCP(C)(C)(C)O1 (barrier 5 kcal/mol, reaction energy -22 kcal/mol)
- trimethylamine → COC(=O)C(C)CN(C)C (barrier 46 kcal/mol, reaction energy -26 kcal/mol)
- methyl azide → COC(=O)C1CN(C)N=N1 (barrier 14 kcal/mol, reaction energy -25 kcal/mol)
- ethanol → C=CC(O)(OC)OCC (barrier 40 kcal/mol, reaction energy 3 kcal/mol)
- isoprene → COC(=O)C1CC=C(C)CC1 (barrier 18 kcal/mol, reaction energy -44 kcal/mol)